Addition, calculated reaction energy and barrier (gas phase, electronic energies; relative to separate molecules; closed-shell steps only)

(reaction energy, barrier; kcal/mol)
CC(N)C=O.N#CSCS → CC(C=O)NC(=N)SCS: -19.0 ± 0.7, 46.0 ± 0.7
C/C=C1/C=NC1.N=CC1(S)CC1 → C[C@@H](C1=CN=C1)[C@H](N)C1(S)CC1: +14.4 ± 0.8, 51.4 ± 0.8
C=CN1CC1N.NC1=CCC1F → C[C@@H](NC1=CC[C@H]1F)N1C[C@H]1N: -21.9 ± 0.8, 46.8 ± 0.9
C1=C2NOC2=CS1.O=CCC(O)F → O=CC[C@@H](F)O[C@H]1SCC2=C1NO2: +0.4 ± 0.9, 51.6 ± 0.9
C#COC(C)=S.ClC1(Br)C=NC1 → CC(=S)O/C=C/[C@@H]1N=C[C@]1(Cl)Br: -53.3 ± 0.8, 35.6 ± 0.8
C=CC1=CC1N.CC1NC[SiH2]1 → C/C=C1/[C@@H](N)[C@@H]1[Si@@H]1CN[C@@H]1C: -46.3 ± 0.8, 27.7 ± 0.8
CCSC(F)=S.Cl/C=C\C1CN1 → CCS[C@@H](F)S[C@@H](Cl)/C=C1\CN1: +1.8 ± 0.8, 44.5 ± 0.8
ClC1C=N1.FC1ONSS1 → F[C@@H]1ON([C@@H]2N[C@H]2Cl)SS1: -27.8 ± 0.7, 37.0 ± 0.7
C=C(F)C1=NN1.O=C1CC2ON12 → C[C@@](F)(OC1=C[C@@H]2ON12)C1=NN1: +8.9 ± 0.8, 47.8 ± 0.9
CN=S.O=C1CC=CN1 → CN([S-])C1C=[NH+]C(=O)C1: -4.5 ± 2.1, 6.1 ± 2.1